Computed reactions and their energies (electronic energies, gas phase; reactants and products apart; closed-shell steps only)

product, reaction energy (kJ/mol)

Start: CCCC(N)=O.O=C1ON2CNN12
CCCC(=N)OC1(O)ON2CNN21	56 ± 4

---

Start: CC(CC=O)OC(F)(F)F
C/C=C\C=O.OC(F)(F)F	62 ± 3
C=CCC=O.OC(F)(F)F	78 ± 3
CC(F)CC=O.O=C(F)F	46 ± 3
CC(/C=C/O)OC(F)(F)F	35 ± 3
C=C=O.CCOC(F)(F)F	94 ± 3

---

Start: COC(C)CC=O
C=CO.C=COC	127 ± 1
C=C(C)OC.C=O	103 ± 1
C=CCC=O.CO	83 ± 1
COC(C)/C=C/O	30 ± 1
COC(C)/C=C\O	22 ± 1
C[C@@H]1C[C@H](O)CO1	-43 ± 1
C.CO/C=C/C=O	53 ± 1

---

Start: N/C(F)=C\CNC=O
C=CC(=N)F.NC=O	56 ± 2
N/C(F)=C\C/N=C/O	65 ± 2
N=C(F)CC/N=C\O	18 ± 2
F.N=C=CCNC=O	106 ± 2
F.NC#CCNC=O	156 ± 2

---

Start: CNC(=O)[C@@H]1C[C@@H](N)O1
C=CN.CNC(=O)C=O	61 ± 3
C=CC(=O)NC.NC=O	-12 ± 3

---

Start: C/[O+]=C\Cc1ccccc1
COC[CH+]c1ccccc1	35 ± 2